Computed reactions, easiest found (gas phase, no zero-point energy; reactants and products apart; closed-shell steps only)

**F[C@H]1CO[C@@H](CCl)O1**

| product | barrier (kJ/mol) | reaction energy (kJ/mol) |
|---|---|---|
| F[C@H]1COC[C@@H](Cl)O1 | 269 ± 2 | 25 ± 2 |
| ClCC1OC=CO1.F | 273 ± 2 | 91 ± 2 |
| O=CCOC(F)CCl | 274 ± 2 | 33 ± 2 |
| C[C@@]1(Cl)OC[C@H](F)O1 | 277 ± 3 | -32 ± 2 |
| OC(F)CO/C=C/Cl | 284 ± 2 | 62 ± 2 |
| OC(F)CO/C=C\Cl | 289 ± 2 | 67 ± 2 |
| C=C1OCC(F)O1.Cl | 300 ± 2 | 58 ± 2 |
| OCC(F)O/C=C\Cl | 326 ± 2 | 66 ± 2 |
| OC(CCl)O/C=C/F | 372 ± 2 | 83 ± 2 |

**COC1=C(N)N[C@H](N)[C@]1(F)S**

| product | barrier (kJ/mol) | reaction energy (kJ/mol) |
|---|---|---|
| COC1=C(N)NC(N)C1=S.F | 111 ± 3 | -26 ± 3 |
| CO[C@@H](C(=N)N)[C@@](F)(S)C=N | 224 ± 3 | 24 ± 3 |
| COC1=C([NH-])[NH2+][C@H](N)[C@]1(F)S | 261 ± 3 | 146 ± 3 |
| CO/C(C(F)=S)=C(\N)NCN | 299 ± 3 | 0 ± 3 |
| CO[C@H]1C(N)=N[C@H](N)[C@]1(F)S | 327 ± 3 | -37 ± 3 |
| COC(=C(N)N)C(F)(S)C=N | 351 ± 3 | 61 ± 3 |

**C#CCCO.C[SiH2]C(C)N**

| product | barrier (kJ/mol) | reaction energy (kJ/mol) |
|---|---|---|
| C=C(CCO)[Si@H](C)[C@@H](C)N | 200 ± 3 | -175 ± 3 |
| C[C@H](N)[Si@H](C)/C=C\CCO | 217 ± 3 | -179 ± 3 |

**C#CC1=CNCOC1**

| product | barrier (kJ/mol) | reaction energy (kJ/mol) |
|---|---|---|
| C#CC(=C)C=N.C=O | 178 ± 2 | 117 ± 2 |
| C#C/C(=C/N=C)CO | 272 ± 3 | 55 ± 2 |
| C=C=C1C=NCOC1 | 372 ± 2 | -12 ± 2 |

**C=C(C)NC(=O)CC(C)C**

| product | barrier (kJ/mol) | reaction energy (kJ/mol) |
|---|---|---|
| CC(C)=NC(=O)CC(C)C | 287 ± 3 | 11 ± 3 |
| C#CC.CC(C)CC(=N)O | 296 ± 3 | 188 ± 3 |
| C=C(C)N.CC(C)C=C=O | 328 ± 3 | 164 ± 3 |
| C=C(C)N=C=O.CC(C)C | 354 ± 3 | 71 ± 3 |

**O=C(O)[C@]1(Cl)C[C@H]1Br**

| product | barrier (kJ/mol) | reaction energy (kJ/mol) |
|---|---|---|
| O=C(O)/C(Cl)=C/CBr | 194 ± 9 | -45 ± 2 |
| C=C(C(=O)O)C(Cl)Br | 233 ± 9 | -36 ± 2 |
| O=C(O)/C(=C/Br)CCl | 233 ± 9 | -48 ± 2 |
| OC1=C(Cl)C(Br)CO1 | 252 ± 9 | 18 ± 2 |
| OC(O)=C(Cl)/C=C/Br | 275 ± 9 | 58 ± 2 |
| Cl[C@H]1C[C@H]1Br.O=C=O | 311 ± 2 | -22 ± 2 |
| Cl.O=C(O)C1=CC1Br | 356 ± 2 | 155 ± 2 |

**CC/N=C(\N)[SiH2]C(C)F**

| product | barrier (kJ/mol) | reaction energy (kJ/mol) |
|---|---|---|
| CC/N=C(\N)[SiH](F)CC | 182 ± 3 | -242 ± 3 |
| CCN/C(N)=[SiH]\C(C)F | 191 ± 3 | 79 ± 3 |
| C=C[SiH2]/C(N)=N/CC.F | 221 ± 3 | 47 ± 3 |
| C.C=NC(=N)[SiH2]C(C)F | 286 ± 3 | 107 ± 3 |
| C/C=[SiH]/C(N)=N/CC.F | 306 ± 3 | 120 ± 3 |

**CN1C[C@]12C[C@H]2[C@H](N)O**

| product | barrier (kJ/mol) | reaction energy (kJ/mol) |
|---|---|---|
| CN1C[C@]12C[C@H]2C=O.N | 169 ± 3 | 36 ± 3 |
| CN1C[C@]12C[C@H]2C=N.O | 215 ± 3 | 49 ± 3 |
| CN1CC12C/C2=C\N.O | 273 ± 3 | 100 ± 3 |
| C[C@H](C1=CN1C)[C@H](N)O | 357 ± 3 | 88 ± 3 |
| CN1C=C1CCC(N)O | 412 ± 9 | 91 ± 3 |